[R]C=[N+]=[N-] with phosphaethene ([3+2] cycloaddition): computed barriers against R (gas phase, no zero-point energy; relative to separate molecules; lowest routes found; machine-learned potential)

R = 4-fluorophenyl: C=P.[N-]=[N+]=Cc1ccc(F)cc1 → Fc1ccc(C2N=NCP2)cc1

barrier, kJ/mol
C=P.[N-]=[N+]=CCl → ClC1N=NCP1: -4 ± 2
C=P.[N-]=[N+]=CCCl → ClCC1N=NCP1: -1 ± 2
C=P.C=[N+]=[N-] → C1N=NCP1: 2 ± 2
C=P.[N-]=[N+]=Cc1cccs1 → c1csc(C2N=NCP2)c1: 5 ± 3
C=P.[N-]=[N+]=Cc1ccc(F)cc1 → Fc1ccc(C2N=NCP2)cc1: 5 ± 4